Easiest reactions found, calculated (electronic energies, gas phase; reactants and products apart; closed-shell steps only)

O=C1CC(Br)C1.S=C1BOC1
→ S=C1CO[BH-]1[O+]=C1CC(Br)C1: activation energy -3.5 ± 0.8 kcal/mol, ΔE = -5.9 ± 0.8 kcal/mol
→ S=C1COB1O[C@H]1C[C@H](Br)C1: activation energy 16.2 ± 0.8 kcal/mol, ΔE = -49.6 ± 0.8 kcal/mol
→ S[C@@]1(OC2=C[C@@H](Br)C2)BOC1: activation energy 29.6 ± 0.8 kcal/mol, ΔE = -3.5 ± 0.8 kcal/mol
→ Br[C@@H]1C=C(OS[C@@H]2BOC2)C1: activation energy 33.4 ± 0.8 kcal/mol, ΔE = +2.4 ± 0.8 kcal/mol
→ O=C1CC(Br)CBOCC1=S: activation energy 33.9 ± 0.8 kcal/mol, ΔE = -45.7 ± 0.8 kcal/mol
→ O[C@]1(/[S+]=C2/[BH-]3OC32)C[C@@H](Br)C1: activation energy 36.0 ± 0.8 kcal/mol, ΔE = +0.2 ± 0.8 kcal/mol
→ BrC1CC(O/[S+]=C2\[BH-]3OC32)C1: activation energy 49.5 ± 0.8 kcal/mol, ΔE = +17.7 ± 0.8 kcal/mol

C=N[C@@](C)(CC)[C@@H]1C[C@H]1C
→ C/N=C(\C)[C@@H]1C[C@H]1C.C=C: activation energy 54.1 ± 0.7 kcal/mol, ΔE = +21.7 ± 0.7 kcal/mol
→ CC/C(C)=N/C.CC1C=C1: activation energy 67.4 ± 0.7 kcal/mol, ΔE = +47.4 ± 0.7 kcal/mol
→ C=NC(C)(/C=C/CC)CC: activation energy 72.7 ± 2.1 kcal/mol, ΔE = -4.8 ± 0.7 kcal/mol
→ C=NC(C)(CC)C(=C)CC: activation energy 77.3 ± 2.1 kcal/mol, ΔE = -4.0 ± 0.7 kcal/mol
→ C=NC(C)(CC)/C(C)=C\C: activation energy 80.0 ± 2.1 kcal/mol, ΔE = -2.1 ± 0.7 kcal/mol

C=C1CC1(C)OS
→ C=CC/C(C)=[O+]/[S-]: activation energy 42.8 ± 0.5 kcal/mol, ΔE = -6.5 ± 0.5 kcal/mol
→ C=C(C)C(=C)OS: activation energy 78.8 ± 0.5 kcal/mol, ΔE = -22.0 ± 0.5 kcal/mol

CCC1CN1/C(Cl)=N/C
→ C/C=C\C/N=C(/Cl)NC: activation energy 35.5 ± 0.6 kcal/mol, ΔE = -6.7 ± 0.6 kcal/mol
→ CCC1CN=C(Cl)N1C: activation energy 45.5 ± 0.6 kcal/mol, ΔE = -23.8 ± 0.6 kcal/mol
→ CCC1CN(C)C(Cl)=N1: activation energy 47.8 ± 0.6 kcal/mol, ΔE = -24.1 ± 0.6 kcal/mol
→ CCC/C=N/C(Cl)=N/C: activation energy 52.4 ± 2.1 kcal/mol, ΔE = -12.8 ± 0.6 kcal/mol
→ CCC(CCl)N=C=NC: activation energy 52.6 ± 0.6 kcal/mol, ΔE = -12.5 ± 0.6 kcal/mol
→ C=C(CC)/N=C(/Cl)NC: activation energy 55.5 ± 2.1 kcal/mol, ΔE = -12.3 ± 0.6 kcal/mol

C/N=C1\COC=C1/N=N/NC
→ [CH2-]/[NH+]=C1\COC=C1/N=N/NC: activation energy 72.0 ± 0.8 kcal/mol, ΔE = +24.7 ± 0.8 kcal/mol

C/C=C(/N)O[C@@]1(Cl)C[C@@H]1Cl
→ CC(C/C(Cl)=C/Cl)C(N)=O: activation energy 47.7 ± 0.7 kcal/mol, ΔE = -45.6 ± 0.7 kcal/mol
→ CC=C=N.O[C@@]1(Cl)C[C@@H]1Cl: activation energy 54.9 ± 0.8 kcal/mol, ΔE = +22.5 ± 0.7 kcal/mol
→ CCC(=N)O[C@@]1(Cl)C[C@@H]1Cl: activation energy 61.0 ± 0.7 kcal/mol, ΔE = -11.6 ± 0.7 kcal/mol
→ C[C@H](C(N)=O)[C@@]1(Cl)C[C@@H]1Cl: activation energy 71.8 ± 2.1 kcal/mol, ΔE = -36.5 ± 0.7 kcal/mol
→ C/C=C(/N)OC1(Cl)C=C1.Cl: activation energy 79.8 ± 0.7 kcal/mol, ΔE = +33.1 ± 0.7 kcal/mol